FCBr with 6 partners: lowest computed barriers found (gas phase, electronic energies; reactants and products apart; closed-shell steps only)

| partner | products | barrier (kcal/mol) | reaction energy (kcal/mol) |
|---|---|---|---|
| hydroxyborane | OBC(F)Br.[H][H] | 44.8 ± 0.3 | 0.8 ± 0.3 |
| vinyl alcohol | Br.O=CCCF | 44.9 ± 0.6 | -14.6 ± 0.5 |
| isoprene | C=CC(C)(Br)CCF | 46.4 ± 0.8 | -23.4 ± 0.6 |
| methanol | Br.COCF | 50.1 ± 0.4 | -5.5 ± 0.4 |
| 1-methoxybutadiene | C/C=C\[C@H](OC)[C@H](F)Br | 51.9 ± 0.6 | -20.3 ± 0.6 |
| nitric acid | Br.O=[N+]([O-])OCF | 57.4 ± 0.5 | -1.1 ± 0.6 |